Retro-[2+2] cycloaddition, calculated barrier (electronic energies, gas phase; closed-shell steps only)

barrier in eV
CC1(C(=O)F)CN=N1 → C=C(C)C(=O)F.N#N: 1.13 ± 0.09
CSN1CNP1C → C/P=N/SC.C=N: 1.60 ± 0.02
SC/N=C1/NCS1 → C=S.N=C=NCS: 1.65 ± 0.02
O=N[C@H]1SC(=O)[C@@H]1C#CC=S → O=C=S.O=N/C=C/C#CC=S: 2.03 ± 0.09
CC/N=C1\CC(F)O1 → C=CF.CCN=C=O: 2.23 ± 0.03
CN1CCC1(C)CF → C=C(C)CF.C=NC: 2.57 ± 0.09
CC(=S)/N=C1/CCN1O → C=C.CC(=S)N=C=NO: 2.62 ± 0.03
OCN[C@H](S)[C@@H]1CCS1 → C=C.OCNC(S)C=S: 2.70 ± 0.09
CN[C@]1(SC)CO[C@@H]1C → C/C=C(\NC)SC.C=O: 2.87 ± 0.03
CC1(C(Cl)=C=CO)CCO1 → C=C.CC(=O)C(Cl)=C=CO: 2.91 ± 0.03
CC(Br)N1CCC1 → C=C.C=NC(C)Br: 2.99 ± 0.09
CC[C@H]1N=C[C@@H]1C=C=N → C#N.CC/C=C/C=C=N: 3.01 ± 0.09